Computed reactions, easiest found (electronic energies, gas phase; reactants and products apart)

From C#CC(O)(O)O.O=NCCl
→ OC(O)(O)/C=C/O/N=C\Cl: barrier 123 ± 3 kJ/mol   ΔE = -215 ± 3 kJ/mol
→ C=C(O/N=C/Cl)C(O)(O)O: barrier 137 ± 3 kJ/mol   ΔE = -207 ± 3 kJ/mol

From C=C/C=C/CCl.C=CC=C
→ C=C[C@@H]1CCC=C[C@@H]1CCl: barrier 85 ± 3 kJ/mol   ΔE = -164 ± 3 kJ/mol
→ C=C[C@@H]1CC=C[C@H](CCl)C1: barrier 105 ± 3 kJ/mol   ΔE = -168 ± 3 kJ/mol
→ C=C[C@@H](C)[C@@H](C=C)/C=C/Cl: barrier 161 ± 3 kJ/mol   ΔE = -67 ± 3 kJ/mol
→ C=CC(C)CC=C=CCCl: barrier 195 ± 3 kJ/mol   ΔE = -32 ± 3 kJ/mol

From C=NCN1CC1
→ C1=NC1.C=NC: barrier 217 ± 2 kJ/mol   ΔE = +118 ± 2 kJ/mol
→ C=NCCN=C: barrier 242 ± 2 kJ/mol   ΔE = -59 ± 2 kJ/mol

From CC(C(=O)Cl)[SiH]1C=C1
→ C/C=C(/Cl)O[SiH]1C=C1: barrier 136 ± 2 kJ/mol   ΔE = -19 ± 2 kJ/mol
→ CC(=C=O)[SiH]1C=C1.Cl: barrier 173 ± 2 kJ/mol   ΔE = +86 ± 2 kJ/mol
→ C=C/[SiH]=C(/C)C(=O)Cl: barrier 265 ± 3 kJ/mol   ΔE = -6 ± 2 kJ/mol

From C=C(/C(Cl)=C/C)C(C)(C)S
→ CC1CC(C(C)(C)S)=C1Cl: barrier 154 ± 3 kJ/mol   ΔE = +4 ± 3 kJ/mol
→ C=C1[C@@H](Cl)[C@H](C)SC1(C)C: barrier 250 ± 9 kJ/mol   ΔE = -85 ± 3 kJ/mol
→ C=C(C)C(=C)/C(Cl)=C/C.S: barrier 251 ± 9 kJ/mol   ΔE = +74 ± 3 kJ/mol
→ C/C=C(\Cl)C1CSC1(C)C: barrier 255 ± 9 kJ/mol   ΔE = -29 ± 3 kJ/mol
→ C=C/C(Cl)=C/C.CC(C)=S: barrier 328 ± 3 kJ/mol   ΔE = +64 ± 3 kJ/mol

From O=COC(O)(Cl)CO
→ O=C(Cl)CO.O=CO: barrier 71 ± 2 kJ/mol   ΔE = +12 ± 2 kJ/mol
→ Cl.O=COC(=O)CO: barrier 124 ± 3 kJ/mol   ΔE = +27 ± 2 kJ/mol
→ O[C@@H]1OC[C@@](O)(Cl)O1: barrier 200 ± 3 kJ/mol   ΔE = +16 ± 2 kJ/mol